Loss of hydrogen bromide, calculated (electronic energies, gas phase; products apart; closed-shell steps only; from a machine-learned potential)

barrier, reaction energy in kcal/mol
- O=C=C([SiH3])C(O)(Br)CO → Br.O=C=C([SiH3])C(=O)CO: 15 ± 1, 5 ± 1
- CCOC(O)Br → Br.CCOC=O: 16 ± 1, -2 ± 1
- S=C1NSC2=C(Cl)SCC12Br → Br.S=c1[nH]sc2c(Cl)scc12: 27 ± 2, -2 ± 1
- CC[C@H]1CCO[C@@H]1Br → Br.CCC1=COCC1: 33 ± 1, 21 ± 1
- O=C=C([SiH3])C(O)(Br)CO → Br.O=C=C=C(CO)O[SiH3]: 42 ± 1, 18 ± 1
- C/C=C(\N=S)C(C)(C)Br → Br.C=C(C)/C(=C/C)N=S: 44 ± 2, 20 ± 2
- FCC1(Br)CNO1 → Br.F/C=C1\CNO1: 46 ± 1, 26 ± 1
- COC(N)Br → Br.NC1CO1: 49 ± 1, 26 ± 1
- CC[C@H]([C@@H](C)Br)[C@H](N)O → Br.C=C[C@@H](CC)[C@H](N)O: 50 ± 1, 21 ± 1
- C[C@]1([C@H](Cl)Br)COCN1 → Br.CC(Cl)C1=NCOC1: 57 ± 1, 7 ± 1
- CCCOC/C(C)=C(\C)Br → Br.C=C=C(C)COCCC: 63 ± 1, 32 ± 1
- C=C([C@H](CO)CBr)[C@@H](C)Cl → Br.C=C1[C@H](CO)CC[C@H]1Cl: 82 ± 1, 3 ± 1